Calculated reactions (gas phase, electronic energies; relative to separate molecules; closed-shell steps only; from a machine-learned potential)

**CN(O)[Si]1(F)CNO1**
* C=[NH+][Si]([O-])(F)N(C)O, Ea = 19 ± 1 kcal/mol
* C=N[Si]1(F)CNO1.O, Ea = 60 ± 1 kcal/mol
**C=NOC(CC)ON=C=CC**
* C=NOC(=O)CC.CCC#N, Ea = 17 ± 1 kcal/mol
* C#N.CC=C=NOC(O)CC, Ea = 56 ± 1 kcal/mol
* CC=C=NO/C=C/C.CN=O, Ea = 62 ± 1 kcal/mol
* C=NO/C=C/C.CC=C=NO, Ea = 66 ± 1 kcal/mol
**CC(S)/C=C\[BH2-][N+]12CC1(P)C2**
* CC(S)/C=C\BN1CC(=P)C1.[H][H], Ea = 19 ± 1 kcal/mol
* C=C(P)CNB/C=C\C(C)S, Ea = 34 ± 1 kcal/mol
* CC1SC1C[BH2-][N+]12CC1(P)C2, Ea = 51 ± 1 kcal/mol
* CC(S)/C=C\[BH2-][N+]1(C)CC1=P, Ea = 79 ± 2 kcal/mol
* CC1CC(C2N3CC23P)[BH2-][SH+]1, Ea = 89 ± 1 kcal/mol
**CCBC(C)NOCO**
* CCBC(C)=N.OCO, Ea = 51 ± 1 kcal/mol
* C=O.CCBC(C)NO, Ea = 52 ± 1 kcal/mol
**CC(=O)/C=C\CCN**
* C/C(O)=C/C=C\CN, Ea = 33 ± 1 kcal/mol
* C=CCC(C)=O.C=N, Ea = 49 ± 1 kcal/mol
* CC1=CC(CCN)O1, Ea = 53 ± 1 kcal/mol
* CC1=CCC(CN)O1, Ea = 65 ± 1 kcal/mol
* C=C(O)/C=C\CCN, Ea = 68 ± 1 kcal/mol
* CC(O)=C=CCCN, Ea = 72 ± 1 kcal/mol
**C#CC1=NN(C)O1.O=C1CCSN1**
* C=C(OC1=NSCC1)C1=NN(C)O1, Ea = 31 ± 1 kcal/mol